Computed reactant, transition state and product (gas phase, no zero-point energy; ±1.5 kJ/mol)

CC1(C)CC2=CCC21C → C=CC1=C(C)C(C)(C)C1 (ring opening)

Reactant (Å):
C -1.84 -0.33 0.25
C -0.39 -0.11 0.66
C -0.32 0.71 1.93
C 0.40 -1.49 0.70
C 0.82 -1.10 -0.69
C 0.35 -1.19 -1.95
C 0.04 0.31 -2.02
C 0.54 0.37 -0.55
C 1.63 1.37 -0.21
H -2.33 0.62 0.04
H -1.91 -0.97 -0.63
H -2.38 -0.82 1.06
H -0.75 1.70 1.77
H -0.90 0.22 2.72
H 0.70 0.83 2.29
H -0.18 -2.40 0.83
H 1.21 -1.45 1.43
H 0.01 -2.02 -2.56
H 0.60 0.93 -2.73
H -1.02 0.51 -2.14
H 1.23 2.37 -0.08
H 2.16 1.10 0.70
H 2.36 1.40 -1.03

Transition state (Å), 107 kJ/mol above it:
C -1.90 -0.08 0.51
C -0.41 -0.09 0.83
C -0.13 0.58 2.16
C 0.19 -1.56 0.65
C 0.70 -1.05 -0.68
C 0.66 -1.19 -2.04
C 0.09 0.08 -2.44
C 0.48 0.32 -0.38
C 1.44 1.47 -0.37
H -2.26 0.95 0.41
H -2.10 -0.60 -0.43
H -2.47 -0.57 1.30
H -0.43 1.63 2.13
H -0.69 0.09 2.96
H 0.93 0.54 2.41
H -0.53 -2.38 0.64
H 0.96 -1.75 1.39
H 0.95 -2.01 -2.68
H 0.42 0.63 -3.32
H -0.95 0.23 -2.19
H 0.92 2.43 -0.49
H 1.97 1.52 0.59
H 2.16 1.37 -1.17

Product (Å), at -135 kJ/mol:
C -1.93 0.23 1.20
C -0.46 -0.12 1.04
C 0.30 0.09 2.33
C -0.19 -1.50 0.35
C 0.40 -0.69 -0.79
C 1.01 -1.12 -2.04
C 0.98 -0.42 -3.18
C 0.20 0.49 -0.19
C 0.51 1.91 -0.51
H -2.06 1.27 1.48
H -2.47 0.05 0.27
H -2.39 -0.38 1.98
H 0.25 1.14 2.65
H -0.12 -0.52 3.13
H 1.35 -0.17 2.21
H -1.09 -2.07 0.11
H 0.51 -2.13 0.89
H 1.50 -2.09 -2.03
H 1.47 -0.79 -4.08
H 0.47 0.53 -3.25
H -0.39 2.49 -0.69
H 1.03 2.38 0.33
H 1.15 1.98 -1.39

Bond lengths, start to saddle to product (Å; atoms in order): C7-C8 1.56, 2.11, 3.23